Calculated reactions (gas phase, electronic energies; relative to separate molecules; closed-shell steps only)

Reactions of C/C(S)=C(/C)Cl.NC(F)S
* C[C@H](S)[C@](C)(Cl)S[C@H](N)F, barrier 50.7 ± 2.1 kcal/mol  (addition)

---

Reactions of N/C([O-])=N/Cc1ccccc1
* [NH-]/C(O)=N/Cc1ccccc1, barrier 42.9 ± 0.8 kcal/mol  ([1,3] hydrogen shift)

---

Reactions of COC1CC=CCC1
* C1=CCCC=C1.CO, barrier 65.4 ± 0.3 kcal/mol  (loss of methanol)
* CO[C@@]12CC[C@@H]1CC2, barrier 83.4 ± 2.0 kcal/mol
* C=CCC/C=C/OC, barrier 87.6 ± 0.4 kcal/mol
* C=CC(C)CCC=O, barrier 91.5 ± 0.3 kcal/mol
* C=C/C=C/CCOC, barrier 92.6 ± 0.3 kcal/mol
* C=CCC/C=C\OC, barrier 96.0 ± 2.0 kcal/mol
* CC/C=C\C=C\OC, barrier 114.9 ± 0.3 kcal/mol

---

Reactions of C=C=NC1=C=C([SiH2]C)NCO1
* C=C=NC#CC(=N)[SiH2]C.C=O, barrier 28.6 ± 0.8 kcal/mol  (retro-[4+2] cycloaddition)

---

Reactions of C=CC1=CC1O.O=C1SNC1=S
* C=CC1=CC1OC(=O)C(=S)NS, barrier 11.6 ± 0.8 kcal/mol
* O[C@H]1C2=CCO[C@@]3(SNC3=S)[C@@H]21, barrier 25.0 ± 0.8 kcal/mol  ([4+2] cycloaddition)
* C=C[C@]12SC3=C(O[C@H]1[C@H]2O)SN3, barrier 27.6 ± 0.9 kcal/mol  ([4+2] cycloaddition)

---

Reactions of CCCC(C)(CON)N(C)O
* C=NC(C)(CCC)CON.O, barrier 59.3 ± 0.8 kcal/mol  (loss of water)
* C=C(CCC)CON.CNO, barrier 69.7 ± 0.8 kcal/mol